[1,3] shift of a group: 13 computed examples (gas phase, no zero-point energy; closed-shell steps only; machine-learned potential)

(reaction energy; kcal/mol)
O=C(CF)OC(=S)C[SiH3] | O=C(CF)SC(=O)C[SiH3] | -5.2 ± 0.6
C#CC(=O)OCCC | CCCOC=C=C=O | 5.9 ± 0.3
C=C(CCC)C(C)(F)Br | CCC/C(CBr)=C(/C)F | -1.2 ± 0.6
C[C@H]1O[C@H]2O[C@@H]1C2=C=O | C[C@H]1OC(=O)C2=CO[C@H]21 | -19.2 ± 0.4
C#CC(Cl)(OCC)C(C)C | CCOC(=C=CCl)C(C)C | -2.9 ± 0.7
COC1(C)ONC(C)=C1N | CO[C@]1(C)O[C@]1(N)C(C)=N | -18.1 ± 0.7
CC1=C=C(Cl)SCO1 | CC1=C(C(=S)Cl)CO1 | -28.3 ± 0.6
C=C1O[C@H]2CC[C@]1(S)C2 | O=C1C[C@H]2CC[C@]1(S)C2 | -18.2 ± 0.6
C=C(O)/C=C\OC | C=C(O)C(C)C=O | -15.6 ± 0.3
COC([SiH3])C(C)=O | CO/C=C(/C)O[SiH3] | -16.0 ± 0.5
CC(C)(O)[Si]1(F)C[SiH2]1 | CC1(C)[OH+][SiH2]C[Si-]1F | 1.0 ± 0.6
CC1(Cl)C=CCN=C1 | CC1=CC(Cl)CN=C1 | -1.5 ± 0.6
C=C=C(O)CCl | C=C(O)C(=C)Cl | -17.9 ± 0.4